[1,3] hydrogen shift, calculated barrier and reaction energy (electronic energies, gas phase; closed-shell steps only; from a machine-learned potential, ±3 kJ/mol)

barrier, reaction energy in kJ/mol
CN1CSC1(C)NC=S | CN1CSC1(C)/N=C/S | 158 | +37
C/N=C(\ON)C(C)N | CN/C(ON)=C(\C)N | 277 | +17
C=CCC(=O)CCC(=O)O | C=C/C=C(/O)CCC(=O)O | 283 | +36
CN(C)C(=O)CCC=O | C[NH+](C)/C([O-])=C/CC=O | 296 | +155
CCC(F)/C=C(\C)NC | CCC(F)/[C-]=C(\C)[NH2+]C | 297 | +274
C=CCC(=O)CCC(C)=O | C=CCC(=O)C/C=C(/C)O | 306 | +36
O=CCCC(=O)CC(=O)O | O=CC/C=C(\O)CC(=O)O | 310 | +39
COC(=O)CCC(=O)C1CO1 | CO/C(O)=C\CC(=O)C1CO1 | 322 | +131
O=C(Cl)CCC(=O)C(F)F | O=C(C/C=C(\O)Cl)C(F)F | 334 | +80
COCC(=O)CCC(=O)C#N | CO/C=C(\O)CCC(=O)C#N | 341 | +29